Computed reactions, easiest found (gas phase, no zero-point energy; reactants and products apart; closed-shell steps only)

CC1NCNC(=C=O)O1
  C/C=N/CNC(=O)C=O   reaction energy -30.5 ± 0.6 kcal/mol, barrier 34.0 ± 0.7 kcal/mol
  C=CNCNC(=O)C=O   reaction energy -28.5 ± 0.6 kcal/mol, barrier 36.8 ± 0.6 kcal/mol
  C/C=N\CNC(=O)C=O   reaction energy -29.4 ± 0.6 kcal/mol, barrier 39.5 ± 0.6 kcal/mol
  C=NC(C)OC(N)=C=O   reaction energy 12.6 ± 0.6 kcal/mol, barrier 62.9 ± 0.7 kcal/mol
  CC([O-])NC[NH+]=C=C=O   reaction energy 61.7 ± 0.6 kcal/mol, barrier 69.0 ± 2.1 kcal/mol
  CC(O)NCN=C=C=O   reaction energy 20.4 ± 0.6 kcal/mol, barrier 70.5 ± 0.7 kcal/mol

CC1C=C1CN.NC1=NS1
  C[C@H]1C[C@]1(CN)N1SC1=N   reaction energy -44.3 ± 0.7 kcal/mol, barrier 17.6 ± 0.7 kcal/mol
  C[C@H]1[C@@H]2SN=C(N)[C@]12CN   reaction energy -86.4 ± 0.7 kcal/mol, barrier 19.5 ± 0.7 kcal/mol
  CC1=C(CN)C1SC(=N)N   reaction energy -55.0 ± 0.7 kcal/mol, barrier 20.2 ± 0.8 kcal/mol
  C[C@H]1C[C@@]1(CN)N1SC1=N   reaction energy -43.1 ± 0.7 kcal/mol, barrier 33.7 ± 0.7 kcal/mol
  C[C@H]1[C@@H](CN)[C@@H]1NC1=NS1   reaction energy -43.9 ± 0.7 kcal/mol, barrier 55.4 ± 0.8 kcal/mol

CC1OCCC(=O)C1(C)C
  C=CC(C)(C)C(=O)CCO   reaction energy 15.3 ± 0.4 kcal/mol, barrier 72.0 ± 0.4 kcal/mol
  C.C=C1C(=O)CCOC1C   reaction energy 22.9 ± 0.4 kcal/mol, barrier 83.7 ± 2.0 kcal/mol
  CCC(C)(C)C(=O)CC=O   reaction energy 4.7 ± 0.4 kcal/mol, barrier 91.5 ± 2.0 kcal/mol